Easiest reactions found, calculated (electronic energies, gas phase; relative to separate molecules; closed-shell steps only)

Reactions of C=CC(=C)OC.N#CC(N)=O

| product | barrier (kcal/mol) | reaction energy (kcal/mol) | kind |
|---|---|---|---|
| C=CC1(OC)CN=C=C(N)O1 | 55.3 ± 0.8 | +46.2 ± 0.8 | [4+2] cycloaddition |
| C=C(OC)C(C)NC(=O)C#N | 55.4 ± 0.8 | -20.8 ± 0.8 | addition |
| C=CC(=O)CC(N)(C#N)OC | 77.8 ± 0.8 | -10.4 ± 0.8 |  |

---

Reactions of C=CC(=C)OC.CC(C)C#N

| product | barrier (kcal/mol) | reaction energy (kcal/mol) | kind |
|---|---|---|---|
| C=C[C@](C)(C[C@@H](C)C#N)OC | 86.1 ± 2.2 | -14.6 ± 0.8 | addition |
| C=C(N[C]C(C)C)C(=C)OC | 96.2 ± 0.8 | +35.7 ± 0.8 | addition |

---

Reactions of C#N.C=CC(=C)OC

| product | barrier (kcal/mol) | reaction energy (kcal/mol) | kind |
|---|---|---|---|
| COC1=CCN=CC1 | 29.1 ± 0.6 | -24.2 ± 0.6 | [4+2] cycloaddition |
| COC1=CCC=NC1 | 31.4 ± 0.6 | -23.9 ± 0.6 | [4+2] cycloaddition |
| C=C=C(CC=N)OC | 45.9 ± 0.6 | +8.1 ± 0.6 | addition |
| C/C=C(/CC#N)OC | 58.5 ± 0.6 | -24.2 ± 0.6 | addition |
| C=C=C(CN=C)OC | 60.3 ± 0.6 | +16.9 ± 0.6 | addition |
| [C-]#[N+]C(C)C(=C)OC | 61.8 ± 0.6 | -6.4 ± 0.6 | addition |
| CO[C@]12CC=N[C@H]1C2 | 63.1 ± 0.6 | -9.2 ± 0.6 |  |
| CO[C@]12CN=C[C@H]1C2 | 63.5 ± 0.6 | -9.5 ± 0.6 |  |

---

Reactions of C=CC(=C)OC.CSC#N

| product | barrier (kcal/mol) | reaction energy (kcal/mol) | kind |
|---|---|---|---|
| COC1=CCN=C(SC)C1 | 25.7 ± 0.7 | -29.8 ± 0.7 | [4+2] cycloaddition |
| C=C(OC)C(CC#N)SC | 48.9 ± 2.1 | -24.8 ± 0.7 |  |
| C=C(CCCSC#N)OC | 84.2 ± 0.7 | -23.6 ± 0.7 | addition |

---

Reactions of C=CC(=C)OC.N#CC(=O)O

| product | barrier (kcal/mol) | reaction energy (kcal/mol) | kind |
|---|---|---|---|
| COC1=CCC(C(=O)O)=NC1 | 25.6 ± 0.8 | -32.2 ± 0.8 | [4+2] cycloaddition |
| COC1=CCOC(O)(C#N)C1 | 26.9 ± 0.8 | -10.9 ± 0.8 | [4+2] cycloaddition |

---

Reactions of C=CC(=C)OC.COC#N

| product | barrier (kcal/mol) | reaction energy (kcal/mol) | kind |
|---|---|---|---|
| CO/C(C)=C/CCOC#N | 53.6 ± 0.7 | -25.2 ± 0.7 | addition |
| C=CC(C)(COC#N)OC | 58.7 ± 2.1 | -18.5 ± 0.7 | addition |